[R]C#N with methanethiol (addition): calculated barriers against R (gas phase, electronic energies; relative to separate molecules; lowest routes found)

R = 4-aminophenyl: CS.N#Cc1ccc(N)cc1 → CSC(=N)c1ccc(N)cc1

barrier, reaction energy (kJ/mol)
- 4-aminophenyl  204 ± 3  -41 ± 3
- H  220 ± 1  -52 ± 1
- acetoxy  182 ± 2  -113 ± 2
- acetamido  206 ± 2  -89 ± 2
- aminomethyl  198 ± 2  -51 ± 2
- trifluoromethyl  190 ± 2  -87 ± 2
- nitro  138 ± 2  -159 ± 2
- trifluoromethoxy  168 ± 3  -122 ± 3
- phenoxy  184 ± 3  -101 ± 3
- vinyl  205 ± 2  -47 ± 2
- cyanomethyl  200 ± 2  -62 ± 2
- dimethylphosphino  194 ± 2  -27 ± 2
- methyl  209 ± 1  -38 ± 2
- fluoromethyl  204 ± 2  -66 ± 2
- cyclobutyl  202 ± 2  -42 ± 2
- methoxycarbonyl  202 ± 2  -77 ± 2
- amino  192 ± 1  -78 ± 2
- 4-fluorophenyl  205 ± 3  -46 ± 3